Loss of methane, calculated (electronic energies, gas phase; products apart; closed-shell steps only; from a machine-learned potential, ±1.9 kJ/mol)

(reaction energy; kJ/mol)
CSC[SiH2]CC#N>>C.N#CC[SiH]1CS1  5
CC1(O)C=NCOC1(C)C>>C.CC1(C)OC=NC=C1O  46
C[Si](C)(C)C[SiH3]>>C.C[Si](C)=C[SiH3]  192
CC(O)=C1CCOCC1>>C.O=C=C1CCOCC1  68
CC(=O)C[SiH2]CC(C)C>>C.CC(C)C[SiH2]C=C=O  81
COC[SiH2]C>>C.C1OC[SiH2]1  113